Calculated reactions, lowest barriers found (electronic energies, gas phase; reactants and products apart; from a machine-learned potential)

# S=CCc1cccs1
→ [S-]C/C=C1\C=CC=[S+]1: Ea = 179 ± 2 kJ/mol, ΔE 161 ± 9 kJ/mol
→ S/C=C/c1cccs1: Ea = 229 ± 2 kJ/mol, ΔE -13 ± 2 kJ/mol
→ C1=C[C@H]2SC=C[C@H]2S1: Ea = 246 ± 3 kJ/mol, ΔE 2 ± 2 kJ/mol
→ C=C1C=CC(C=S)S1: Ea = 373 ± 9 kJ/mol, ΔE 61 ± 2 kJ/mol

* * *

# ON=C=C(Cl)CCCF
→ N#CC(O)(Cl)CCCF: Ea = 118 ± 9 kJ/mol, ΔE -246 ± 3 kJ/mol
→ Cl.O=NC#CCCCF: Ea = 229 ± 3 kJ/mol, ΔE 149 ± 3 kJ/mol
→ O=N/C=C(/Cl)CCCF: Ea = 232 ± 3 kJ/mol, ΔE -24 ± 3 kJ/mol

* * *

# ClC1=NSS1.N#CC1=C(S)N1
→ N#CC1=N[C@]1(S)[C@@]1(Cl)NSS1: Ea = 63 ± 3 kJ/mol, ΔE -130 ± 3 kJ/mol

* * *

# C[C@]1(O)CCS[C@]1(S)Br
→ Br.CC1(O)CCSC1=S: Ea = 105 ± 3 kJ/mol, ΔE 16 ± 3 kJ/mol
→ CC(O)(CCS)C(=S)Br: Ea = 153 ± 3 kJ/mol, ΔE 60 ± 3 kJ/mol
→ C[C@@]1(Br)CCS[C@]1(O)S: Ea = 221 ± 3 kJ/mol, ΔE -8 ± 3 kJ/mol
→ CC1=CCSC1(S)Br.O: Ea = 295 ± 3 kJ/mol, ΔE 52 ± 3 kJ/mol
→ C=C1CCSC1(S)Br.O: Ea = 299 ± 3 kJ/mol, ΔE 78 ± 3 kJ/mol
→ CC(=O)CCSC(S)Br: Ea = 345 ± 3 kJ/mol, ΔE 37 ± 3 kJ/mol

* * *

# NCCC(=S)Oc1ccccc1
→ N=CCC(S)Oc1ccccc1: Ea = 229 ± 4 kJ/mol, ΔE 35 ± 4 kJ/mol
→ NCC=C=S.Oc1ccccc1: Ea = 292 ± 4 kJ/mol, ΔE 119 ± 4 kJ/mol
→ S=C1CCN[C@H]2C=CC=C[C@@H]2O1: Ea = 330 ± 4 kJ/mol, ΔE 107 ± 4 kJ/mol
→ C=N.CC(=S)Oc1ccccc1: Ea = 413 ± 4 kJ/mol, ΔE 91 ± 4 kJ/mol

* * *

# C=C(F)C(S)/C(Cl)=C1\CCO1
→ C[C@]1(F)S[C@@H]1/C(Cl)=C1\CCO1: Ea = 221 ± 3 kJ/mol, ΔE -28 ± 3 kJ/mol
→ C=C(F)[C@H]1S[C@@]1(Cl)[C@H]1CCO1: Ea = 258 ± 9 kJ/mol, ΔE 7 ± 3 kJ/mol
→ C=C=C(S)/C(Cl)=C1\CCO1.F: Ea = 302 ± 3 kJ/mol, ΔE 98 ± 3 kJ/mol

* * *

# CN1COCN(P)C1
→ C=NCOCN(C)P: Ea = 193 ± 2 kJ/mol, ΔE 67 ± 2 kJ/mol
→ C=NCN(C)COP: Ea = 261 ± 2 kJ/mol, ΔE 32 ± 2 kJ/mol
→ COCN(C)CN=P: Ea = 460 ± 3 kJ/mol, ΔE 87 ± 2 kJ/mol

* * *

# C=NC(=C)NCN
→ NCNC1=NCC1: Ea = 143 ± 2 kJ/mol, ΔE -17 ± 2 kJ/mol
→ C=N.C=NC(C)=N: Ea = 185 ± 2 kJ/mol, ΔE 61 ± 2 kJ/mol
→ C=C1NCNCN1: Ea = 220 ± 2 kJ/mol, ΔE -45 ± 2 kJ/mol
→ C=NC(=C)[N-]C[NH3+]: Ea = 221 ± 2 kJ/mol, ΔE 197 ± 2 kJ/mol
→ C=NC(=C)N=C.N: Ea = 227 ± 2 kJ/mol, ΔE 72 ± 2 kJ/mol
→ C=N/C(C)=N\CN: Ea = 257 ± 2 kJ/mol, ΔE -17 ± 2 kJ/mol

* * *

# C/C=C/C(C)Br.O=CCC[SiH3]
→ C=C[C@@H]([C@@H](C)Br)[C@H](O)CC[SiH3]: Ea = 144 ± 3 kJ/mol, ΔE -47 ± 3 kJ/mol
→ C=C[C@H]([C@H](C)Br)[C@H](O)CC[SiH3]: Ea = 152 ± 3 kJ/mol, ΔE -52 ± 3 kJ/mol
→ C/C(Br)=C/[C@H](C)[C@@H](O)CC[SiH3]: Ea = 158 ± 3 kJ/mol, ΔE -55 ± 3 kJ/mol
→ C[C@@H](Br)C[C@@H](C)O/C=C\C[SiH3]: Ea = 162 ± 3 kJ/mol, ΔE -34 ± 3 kJ/mol
→ C[C@H](Br)C[C@@H](C)[C@H](C=O)C[SiH3]: Ea = 316 ± 3 kJ/mol, ΔE -89 ± 3 kJ/mol
→ C/C=C/[C@H](Br)C[C@H](O)CC[SiH3]: Ea = 338 ± 3 kJ/mol, ΔE -59 ± 3 kJ/mol

* * *

# C#CCC(=S)C(=O)O
→ C#CCC1(S)OC1=O: Ea = 167 ± 2 kJ/mol, ΔE 107 ± 2 kJ/mol
→ C=C1CC(=S)C(=O)O1: Ea = 250 ± 2 kJ/mol, ΔE -95 ± 2 kJ/mol
→ C=C=COC(O)=C=S: Ea = 293 ± 2 kJ/mol, ΔE 210 ± 2 kJ/mol

* * *

# NC(=S)Cc1ccc(C(F)(F)F)cc1
→ N=C(S)Cc1ccc(C(F)(F)F)cc1: Ea = 162 ± 4 kJ/mol, ΔE 44 ± 4 kJ/mol
→ Cc1ccc(C(F)(F)F)cc1.N=C=S: Ea = 377 ± 4 kJ/mol, ΔE 65 ± 4 kJ/mol
→ FC(F)(F)C1=CC=C2CC(=S)NC2C1: Ea = 378 ± 10 kJ/mol, ΔE 76 ± 4 kJ/mol

* * *

# CCCC(C)(CBr)OCC
→ CCCC(C)(Br)COCC: Ea = 203 ± 3 kJ/mol, ΔE -4 ± 3 kJ/mol
→ CCCCC(C)(Br)OCC: Ea = 227 ± 3 kJ/mol, ΔE -22 ± 3 kJ/mol
→ C=C(CBr)CCC.CCO: Ea = 277 ± 3 kJ/mol, ΔE 72 ± 3 kJ/mol
→ CBr.CC/C=C(/C)OCC: Ea = 406 ± 3 kJ/mol, ΔE 94 ± 3 kJ/mol
→ C=C.CCOC(C)(C)CBr: Ea = 410 ± 9 kJ/mol, ΔE 105 ± 3 kJ/mol